Computed reactant, transition state and product (electronic energies, gas phase; ±0.6 kcal/mol)

C=C(C)[SiH2]C#CC(C)Cl → CC(Cl)=C=C1[SiH2]C1(C)C

Start (Å)
C 3.20 1.58 0.57
C 2.18 1.16 -0.19
C 2.39 0.19 -1.32
Si 0.47 1.81 0.13
C -0.67 0.43 0.46
C -1.42 -0.50 0.68
C -2.33 -1.61 0.91
C -3.31 -1.80 -0.24
Cl -3.24 -1.35 2.44
H 3.05 2.28 1.39
H 4.21 1.23 0.40
H 2.07 0.63 -2.27
H 3.43 -0.10 -1.40
H 1.79 -0.71 -1.17
H -0.04 2.54 -1.05
H 0.50 2.72 1.30
H -1.76 -2.52 1.07
H -3.90 -0.90 -0.38
H -3.97 -2.64 -0.03
H -2.75 -2.00 -1.16

Saddle point (Å), 51 kcal/mol above the start
C 1.23 0.05 0.88
C 1.25 0.87 -0.28
C 1.57 0.18 -1.58
Si 0.26 2.43 -0.34
C -1.33 1.53 -0.25
C -1.62 0.46 0.31
C -1.48 -0.75 0.95
C -1.78 -2.06 0.28
Cl -1.75 -0.76 2.68
H 1.20 0.55 1.85
H 1.91 -0.80 0.86
H 1.55 0.86 -2.43
H 2.56 -0.27 -1.52
H 0.86 -0.63 -1.77
H 0.48 3.17 -1.60
H 0.42 3.30 0.83
H 0.12 -0.50 0.88
H -2.84 -2.32 0.40
H -1.19 -2.86 0.73
H -1.55 -2.00 -0.78

Product (Å), +25 kcal/mol from the start
C 2.00 0.19 1.24
C 1.30 0.59 -0.04
C 1.74 -0.21 -1.25
Si 0.66 2.33 -0.26
C -0.21 0.77 0.09
C -1.21 -0.00 0.36
C -2.23 -0.78 0.63
C -3.06 -1.53 -0.36
Cl -2.70 -1.01 2.30
H 1.66 0.79 2.09
H 3.08 0.31 1.15
H 1.20 0.09 -2.15
H 2.81 -0.08 -1.44
H 1.54 -1.27 -1.09
H 0.56 2.92 -1.60
H 0.81 3.31 0.83
H 1.78 -0.85 1.47
H -4.11 -1.24 -0.26
H -2.99 -2.60 -0.19
H -2.73 -1.30 -1.37

Bond lengths, start to saddle to product (Å; atoms in order): C7–H17 1.09, 1.63, 4.10; C1–H17 6.45, 1.24, 1.09; C2–C5 3.02, 2.66, 1.54


C[SiH2][Si@@H](C)C#C[C@@H]1CO1 → C[SiH2][SiH](C)C#CCC=O

Start (Å)
C 1.93 1.72 0.76
Si 2.41 -0.08 0.56
Si 0.55 -1.44 0.91
C -0.09 -1.32 2.66
C -0.74 -0.85 -0.25
C -1.55 -0.37 -1.01
C -2.54 0.17 -1.92
C -2.13 0.82 -3.17
O -2.56 1.60 -2.07
H 1.58 1.92 1.78
H 2.78 2.37 0.57
H 1.13 1.98 0.07
H 2.94 -0.32 -0.80
H 3.47 -0.45 1.53
H 0.84 -2.85 0.57
H -0.35 -0.29 2.91
H 0.66 -1.66 3.37
H -0.99 -1.93 2.79
H -3.52 -0.28 -1.88
H -2.81 0.80 -4.02
H -1.07 0.89 -3.40

Saddle point (Å), 51 kcal/mol above the start
C 1.86 1.71 0.90
Si 2.32 -0.09 0.68
Si 0.45 -1.44 1.02
C -0.30 -1.23 2.71
C -0.75 -0.96 -0.28
C -1.45 -0.61 -1.23
C -2.20 -0.28 -2.34
C -2.00 1.01 -3.06
O -1.83 2.04 -2.19
H 1.54 1.90 1.93
H 2.72 2.35 0.70
H 1.05 1.99 0.23
H 2.83 -0.33 -0.69
H 3.39 -0.47 1.63
H 0.77 -2.87 0.80
H -0.54 -0.18 2.91
H 0.41 -1.56 3.47
H -1.21 -1.81 2.82
H -3.03 -0.91 -2.60
H -2.92 1.24 -3.63
H -1.19 0.92 -3.80

Product (Å), -23 kcal/mol from the start
C 1.47 1.82 0.72
Si 2.29 0.14 0.74
Si 0.66 -1.52 0.87
C -0.23 -1.53 2.52
C -0.52 -1.10 -0.46
C -1.23 -0.67 -1.35
C -2.07 -0.11 -2.40
C -1.93 1.39 -2.55
O -1.21 2.09 -1.89
H 0.96 2.01 1.65
H 2.21 2.61 0.56
H 0.74 1.87 -0.09
H 3.09 -0.08 -0.49
H 3.22 0.02 1.90
H 1.22 -2.86 0.60
H -0.66 -0.55 2.73
H 0.47 -1.78 3.32
H -1.03 -2.27 2.52
H -3.12 -0.32 -2.21
H -2.56 1.82 -3.35
H -1.84 -0.56 -3.37

Changing bonds at start, saddle and product (Å; atoms numbered as listed): C7–O9 1.43, 2.35, 2.42; C8–H21 1.08, 1.10, 2.11; C7–H21 2.20, 2.15, 1.09